Computed reactions and barriers (electronic energies, gas phase; products apart, ions in contact)

reactant: CS[CH:2]([NH:1]C)[O:3][NH2:4]
product: CS/[CH:2]=[N:1]\C.[O-:3][NH3+:4]
bonds: broken N1–H5, C2–O3; formed N4–H5
barrier: 36.8 ± 0.5 kcal/mol
reaction energy: 35.8 ± 0.5 kcal/mol

reactant: C[NH:1]C(ON)[S:2][CH3:3]
product: C[NH+:1](C(ON)[S-:2])[CH3:3]
bonds: broken S2–C3; formed N1–C3
barrier: 67.1 ± 0.5 kcal/mol
reaction energy: 16.1 ± 0.5 kcal/mol

reactant: CN[CH:1]([O:2]N)[S:3][CH3:4]
product: CN[CH:1]=[S:3].N[O:2][CH3:4]
bonds: broken C1–O2, S3–C4; formed O2–C4
barrier: 75.2 ± 0.5 kcal/mol
reaction energy: 8.7 ± 0.5 kcal/mol

* * *

reactant: CNN[C@:1](C)([C@H](C)S)[Cl:2]
product: CN/[NH+]=[C:1](\C)C(C)S.[Cl-:2]
bonds: broken C1–Cl2
barrier: 13.8 ± 0.7 kcal/mol
reaction energy: 7.1 ± 0.6 kcal/mol

reactant: CN[NH:1][C@:2](C)([C@H](C)S)[Cl:3]
product: CN/[N:1]=[C:2](/C)C(C)S.[ClH:3]
bonds: broken N1–H4, C2–Cl3; formed Cl3–H4
barrier: 19.2 ± 0.6 kcal/mol
reaction energy: 12.8 ± 0.6 kcal/mol

reactant: CNN[C@@:1](C)([Cl:2])[C@H:3](C)[SH:4]
product: CNN[C@@:1](C)([C@@H:3](C)[Cl:2])[SH:4]
bonds: broken C1–Cl2, C3–S4; formed C1–S4, Cl2–C3
barrier: 50.8 ± 0.7 kcal/mol
reaction energy: 4.3 ± 0.6 kcal/mol

reactant: C[C@H](S)[C@](C)(Cl)[NH:3][NH:2][CH3:1]
product: C[C@H](S)[C@](C)(Cl)[NH2:3].[CH2:1]=[NH:2]
bonds: broken C1–H4, N2–N3; formed N3–H4
barrier: 74.9 ± 2.1 kcal/mol
reaction energy: -4.4 ± 0.6 kcal/mol